Calculated reaction energies (gas phase, no zero-point energy; reactants and products apart; closed-shell steps only; from a machine-learned potential)

reactant: C=COC.N=C=NCCCO
product: COC(C)C(=N)/N=C/CCO
reaction energy: -22.7 ± 0.8 kcal/mol

* * *

reactant: C=COC.N=C=NCc1ccncc1
product: COC(C)N(C#N)Cc1ccncc1
reaction energy: -26.5 ± 1.0 kcal/mol

* * *

reactant: C=COC.CCN=C=N
product: C/C=N/C(=N)CCOC
reaction energy: -20.6 ± 0.6 kcal/mol

reactant: C=COC.CCN=C=N
product: C/C=N/C(=N)C(C)OC
reaction energy: -23.8 ± 0.6 kcal/mol

reactant: C=COC.CCN=C=N
product: CCN=C=NC(C)OC
reaction energy: -21.2 ± 0.6 kcal/mol

reactant: C=COC.CCN=C=N
product: CCN=C=NCCOC
reaction energy: -14.2 ± 0.6 kcal/mol

* * *

reactant: C=COC.CN=C=N
product: COC(C)N(C)C#N
reaction energy: -26.7 ± 0.6 kcal/mol

reactant: C=COC.CN=C=N
product: C=NC(=N)C(C)OC
reaction energy: -20.0 ± 0.6 kcal/mol

reactant: C=COC.CN=C=N
product: COCCN(C)C#N
reaction energy: -19.7 ± 0.6 kcal/mol

reactant: C=COC.CN=C=N
product: CN=C=NC(C)OC
reaction energy: -20.1 ± 0.6 kcal/mol

reactant: C=COC.CN=C=N
product: CN=C=NCCOC
reaction energy: -14.1 ± 0.6 kcal/mol

* * *

reactant: C=COC.N=C=NCc1cccs1
product: COC(C)C(=N)/N=C/c1cccs1
reaction energy: -27.7 ± 0.9 kcal/mol

* * *

reactant: C=COC.CS(=O)(=O)CN=C=N
product: COCCOS(C)(=O)=CN=C=N
reaction energy: 36.8 ± 0.9 kcal/mol

reactant: C=COC.CS(=O)(=O)CN=C=N
product: C=S(=O)(CN=C=N)OCCOC
reaction energy: 36.1 ± 0.8 kcal/mol

* * *

reactant: C=COC.N=C=NCC(F)F
product: COC(C)N(C#N)CC(F)F
reaction energy: -24.9 ± 0.8 kcal/mol

reactant: C=COC.N=C=NCC(F)F
product: COCCC(=N)/N=C/C(F)F
reaction energy: -17.4 ± 0.8 kcal/mol

reactant: C=COC.N=C=NCC(F)F
product: COCCC(=N)/N=C\C(F)F
reaction energy: -13.7 ± 0.8 kcal/mol

reactant: C=COC.N=C=NCC(F)F
product: COC(C)C(=N)/N=C/C(F)F
reaction energy: -17.8 ± 0.8 kcal/mol

* * *

reactant: C=COC.C[Si](C)(C)CN=C=N
product: COCCN(C#N)C[Si](C)(C)C
reaction energy: -17.7 ± 0.8 kcal/mol

* * *

reactant: C=COC.CC#CCN=C=N
product: CC#CCN=C=NCCOC
reaction energy: -12.9 ± 0.8 kcal/mol

* * *

reactant: CN.N=C=NCO
product: C=O.CN.N#CN
reaction energy: 11.9 ± 0.5 kcal/mol

reactant: CN.N=C=NCO
product: CNN([C]N)CO
reaction energy: 21.7 ± 0.5 kcal/mol

* * *

reactant: CN.COC(=O)CN=C=N
product: C[NH2+]/C([NH-])=N/CC(=O)OC
reaction energy: 4.5 ± 0.7 kcal/mol

reactant: CN.COC(=O)CN=C=N
product: CNC(O)(CN=C=N)OC
reaction energy: -0.6 ± 0.7 kcal/mol

reactant: CN.COC(=O)CN=C=N
product: CNC(=O)CN=C=N.CO
reaction energy: -3.3 ± 0.7 kcal/mol

* * *

reactant: CN.CN=C=N
product: C/N=C(\[NH-])[NH2+]C
reaction energy: 4.7 ± 0.4 kcal/mol

reactant: CN.CN=C=N
product: CN.CNC#N
reaction energy: -3.6 ± 0.4 kcal/mol

reactant: CN.CN=C=N
product: CNN(C)[C]N
reaction energy: 25.1 ± 0.4 kcal/mol

reactant: CN.CN=C=N
product: CN=C=NC.N
reaction energy: -3.1 ± 0.4 kcal/mol

reactant: CN.CN=C=N
product: C/N=C(/N)CN
reaction energy: -23.5 ± 0.4 kcal/mol